Easiest reactions found, calculated (electronic energies, gas phase; reactants and products apart; closed-shell steps only)

C=C=C/C(=C/SC)CC
* C=C1C=C(CC)C1SC, energy change -6 ± 1 kcal/mol   barrier 30 ± 1 kcal/mol  (ring closure (ring of 4))
* C#C/C=C(/CC)CSC, energy change 1 ± 1 kcal/mol   barrier 49 ± 1 kcal/mol  ([1,5] hydrogen shift)
* C.C=C=C/C(C=S)=C\C, energy change 14 ± 1 kcal/mol   barrier 67 ± 1 kcal/mol  (loss of methane)

---

CO[C@@H](C)[C@@H]([SiH3])[C@](C)(N)CP
* COC(C)/C([SiH3])=C(/C)CP.N, energy change 13 ± 1 kcal/mol   barrier 64 ± 1 kcal/mol  (loss of ammonia)
* CC(=N)CP.COC(C)C[SiH3], energy change 14 ± 1 kcal/mol   barrier 94 ± 1 kcal/mol
* CO[C@@H](C)[C@@H]([SiH3])C(C)=N.CP, energy change 11 ± 1 kcal/mol   barrier 100 ± 1 kcal/mol
* C.CO/C=C(\[SiH3])C(C)(N)CP, energy change 17 ± 1 kcal/mol   barrier 107 ± 1 kcal/mol  (loss of methane)

---

C[C@@H](S)[C@H](N)Cl.O/C=C(/O)C=S
* C[C@@H](S)[C@@H](N)S/C=C(\O)C=O.Cl, energy change -9 ± 1 kcal/mol   barrier 30 ± 1 kcal/mol
* C[C@@H](SS/C=C(/O)CO)[C@H](N)Cl, energy change -16 ± 1 kcal/mol   barrier 40 ± 2 kcal/mol  (addition)
* C[C@@H](SSC/C(O)=C\O)[C@H](N)Cl, energy change -18 ± 1 kcal/mol   barrier 54 ± 1 kcal/mol  (addition)

---

CNC(C)C(=S)Cl
* CNC(Cl)C(C)=S, energy change -3 ± 1 kcal/mol   barrier 40 ± 1 kcal/mol
* C=NC(C)C=S.Cl, energy change 19 ± 1 kcal/mol   barrier 45 ± 1 kcal/mol  (loss of hydrogen chloride)
* CNC(C)[C]SCl, energy change 28 ± 1 kcal/mol   barrier 46 ± 1 kcal/mol  ([1,2] shift of a group)
* C/C=C(/S)Cl.C=N, energy change 24 ± 1 kcal/mol   barrier 51 ± 1 kcal/mol
* CNC(C)=C=S.Cl, energy change 24 ± 1 kcal/mol   barrier 51 ± 1 kcal/mol  (loss of hydrogen chloride)
* CN/C(C)=C(/S)Cl, energy change 0 ± 1 kcal/mol   barrier 62 ± 1 kcal/mol  ([1,3] hydrogen shift)
* C=CC(=S)Cl.CN, energy change 20 ± 1 kcal/mol   barrier 68 ± 1 kcal/mol  (loss of methylamine)

---

CC/C(C)=C(/N)C(F)CC
* CC[C@@H](C)C(=N)[C@@H](F)CC, energy change -1 ± 1 kcal/mol   barrier 69 ± 1 kcal/mol  ([1,3] hydrogen shift)

---

NC#CC[C@@H]1O[C@@H]1CO
* NC#CCC(=O)CCO, energy change -27 ± 1 kcal/mol   barrier 64 ± 2 kcal/mol

---

C[C@@]12C=CCC[C@@H]1C2
* CC1=C[C@H]2CC[C@@H]1C2, energy change -10 ± 1 kcal/mol   barrier 51 ± 2 kcal/mol  ([1,3] shift of a group)
* CC1=CCCCC=C1, energy change -5 ± 1 kcal/mol   barrier 62 ± 2 kcal/mol
* C=C/C=C(\C)CC=C, energy change 13 ± 1 kcal/mol   barrier 62 ± 1 kcal/mol

---

C=CCP1NC1CO
* C=CC/P=[NH+]/[CH-]CO, energy change 15 ± 1 kcal/mol   barrier 32 ± 1 kcal/mol  (ring opening)
* C=CCP/N=C/CO, energy change -4 ± 1 kcal/mol   barrier 63 ± 1 kcal/mol
* C1COCC2NP2C1, energy change -7 ± 1 kcal/mol   barrier 64 ± 1 kcal/mol
* C=CCP1NC1=C.O, energy change 19 ± 1 kcal/mol   barrier 77 ± 1 kcal/mol  (loss of water)
* C=CC.OCC1N=P1, energy change 30 ± 1 kcal/mol   barrier 86 ± 1 kcal/mol  (loss of propene)

---

O=C1C=C([SiH3])CC1
* O=C1C=CC([SiH3])C1, energy change 2 ± 1 kcal/mol   barrier 70 ± 2 kcal/mol
* OC1=CCC([SiH3])=C1, energy change 11 ± 1 kcal/mol   barrier 75 ± 1 kcal/mol  ([1,3] hydrogen shift)
* OC1=C=C([SiH3])CC1, energy change 63 ± 1 kcal/mol   barrier 79 ± 1 kcal/mol  ([1,3] hydrogen shift)
* OC1=CC(=[SiH2])CC1, energy change 31 ± 1 kcal/mol   barrier 90 ± 1 kcal/mol  ([1,5] hydrogen shift)
* OC1=CC([SiH3])=CC1, energy change 12 ± 1 kcal/mol   barrier 100 ± 1 kcal/mol  ([1,5] hydrogen shift)

---

FC12C=C1S2.O[C@@H]1N=C[C@H]1F
* FC1=[S+][C-](O[C@@H]2N=C[C@H]2F)C1, energy change -27 ± 1 kcal/mol   barrier 25 ± 1 kcal/mol

---

NCCOCC(O)=S
* NCCOCC(=O)S, energy change 0 ± 1 kcal/mol   barrier 33 ± 1 kcal/mol  ([1,3] hydrogen shift)
* C=C(O)S.NCC=O, energy change 20 ± 1 kcal/mol   barrier 58 ± 1 kcal/mol
* N[C@@H]1COC[C@@]1(O)S, energy change -2 ± 1 kcal/mol   barrier 63 ± 1 kcal/mol
* NCCO/C=C(/O)S, energy change 18 ± 1 kcal/mol   barrier 64 ± 1 kcal/mol
* O=C=S.[CH2-][OH+]CCN, energy change 74 ± 1 kcal/mol   barrier 72 ± 1 kcal/mol
* C=CN.OCC(O)=S, energy change 14 ± 1 kcal/mol   barrier 74 ± 1 kcal/mol

---

C=C(Cl)OCO.FCC1CC=N1
* OCO[C@@H](Cl)C[C@H]1CC(CF)=N1, energy change -32 ± 1 kcal/mol   barrier 34 ± 1 kcal/mol  (addition)
* C[C@@](Cl)(OCO)[C@H]1CC(CF)=N1, energy change -33 ± 1 kcal/mol   barrier 37 ± 1 kcal/mol  (addition)
* OCO[C@@H](Cl)C[C@@H]1CC(CF)=N1, energy change -33 ± 1 kcal/mol   barrier 38 ± 1 kcal/mol  (addition)
* C[C@@](Cl)(OCO)N1C=C[C@H]1CF, energy change -21 ± 1 kcal/mol   barrier 39 ± 1 kcal/mol  (addition)